Lowest calculated barriers found (gas phase, no zero-point energy; products apart; ±0.6 kcal/mol)

Reactions of N[C@H](CF)[C@@]1(O)O[C@H]1S

| product | reaction energy (kcal/mol) | barrier (kcal/mol) |
|---|---|---|
| N[C@H](CF)C(=O)[C@@H](O)S | -18.0 | 35.7 |
| NC(CF)C(O)(O)C=S | -16.5 | 36.5 |
| C=S.NC(CF)C(=O)O | -9.2 | 60.3 |